Computed reactions and their energies (gas phase, no zero-point energy; machine-learned potential, ±0.6 kcal/mol)

CN(C)C1(C)B[O:1][CH2:2][NH:3]1 → CN(C)C(C)(B[OH:1])[N:3]=[CH2:2] (rearrangement): broken O1–C2, N3–H4; formed O1–H4; energy change +5.1 kcal/mol

C[N:1](C)[C:2]1(C)[BH:3]OC[NH:4]1 → C[NH+:1](C)[BH-:3]1OC[N:4]=[C:2]1C (rearrangement): broken N1–C2, N4–H5; formed N1–B3, N1–H5; energy change -12.8 kcal/mol

CN(C)[C:1]1([CH3:2])NCO[BH:3]1 → CN(C)[C:1]1=[NH+]CO[BH2-:3][CH2:2]1 (rearrangement): broken C1–B3, C2–H4; formed C2–B3, B3–H4; energy change +17.1 kcal/mol

* * *

C=[C:1]1[C@H:2]2[C@H]([O:3]2)[C@:4]1(F)[OH:5] → C=[C:1]=[CH:2]C([OH:3])[C:4](F)=[O:5] (rearrangement): broken C1–C4, C2–O3, O5–H6; formed O3–H6; energy change -28.8 kcal/mol

C=C1[C@@H]2[O:1][C@@H:2]2[C@:3]1(F)[OH:4] → C=C(C1[OH+:1][CH-:2]1)[C:3](F)=[O:4] (rearrangement): broken C2–C3, O4–H5; formed O1–H5; energy change +33.7 kcal/mol